Calculated relative energies of isomers, kJ/mol (gas phase, no zero-point energy; best shapes found; machine-learned potential, ±3 kJ/mol)

CCCC(SC)C(C)=O  0
CCC(CSC)C(C)=O  5
CSCCCCC(C)=O  6
CCC/C(SC)=C(\C)O  27
C=C(O)C(CCC)SC  50

CC(=O)C(=O)C(=O)C=O  0
CC(=O)C1=C(C=O)OO1  309
CC(=O)C12OC=C1OO2  580